Calculated reaction energies (electronic energies, gas phase; products apart; closed-shell steps only)

# CC1(NN)NC(=N)OS1
1. CC1(NN)N=C(N)OS1; reaction energy -22 ± 3 kJ/mol  ([1,3] hydrogen shift)
2. CC1(SO)NNC(=N)N1; reaction energy -19 ± 3 kJ/mol
3. C/C(=N/N)NC(=N)OS; reaction energy +25 ± 3 kJ/mol

# NC(CO)NS
1. N.OC/C=N/S; reaction energy +53 ± 2 kJ/mol  (loss of ammonia)
2. N=CCO.NS; reaction energy +75 ± 2 kJ/mol
3. [NH3+]C([CH-]O)NS; reaction energy +299 ± 2 kJ/mol  ([1,3] hydrogen shift)
4. C=C(N)NS.O; reaction energy +34 ± 2 kJ/mol  (loss of water)
5. NC(C=O)NS.[H][H]; reaction energy +122 ± 2 kJ/mol  (loss of hydrogen)

# C[C@@]1(N)[C@@H](CN)[C@H]1N=O
1. C[C@@]1(N)[C@@H](CN)C=[N+]1[O-]; reaction energy -60 ± 3 kJ/mol  ([1,2] shift of a group)
2. C=C(N)C(/C=N/O)CN; reaction energy -96 ± 3 kJ/mol
3. CC(N)(/C=C\N)/C=N/O; reaction energy -110 ± 3 kJ/mol
4. C[C@@]1(N)[C@H]2CNN(O)[C@H]21; reaction energy +18 ± 3 kJ/mol

# C[C@H]1C[C@@H](N)CC1=C=S
1. C=CCC(N)CC#CS; reaction energy +131 ± 3 kJ/mol
2. C=C(C=S)C(C)CC=N; reaction energy +44 ± 3 kJ/mol
3. C=C(C=S)C(C)/C=C/N; reaction energy +43 ± 3 kJ/mol
4. CC1C=CCC1=C=S.N; reaction energy +61 ± 3 kJ/mol  (loss of ammonia)
5. C=CCC(N)CC=C=S; reaction energy +81 ± 3 kJ/mol
6. N[C@H]1CC2=C(S)C[C@H]2C1; reaction energy +67 ± 3 kJ/mol
7. CC(=C=S)C(C)CC=N; reaction energy +48 ± 3 kJ/mol
8. CC(C)C(=C=S)CC=N; reaction energy +49 ± 3 kJ/mol

# CNC(S)(NC)NO
1. CNC([S-])(NO)[NH2+]C; reaction energy +20 ± 2 kJ/mol  ([1,3] hydrogen shift)
2. CNC([S-])(NC)[NH2+]O; reaction energy +40 ± 2 kJ/mol  ([1,3] hydrogen shift)
3. CNC(O)(NC)NS; reaction energy -135 ± 2 kJ/mol
4. CN.CN/C(S)=N/O; reaction energy +9 ± 2 kJ/mol  (loss of methylamine)

# O=C1CCN1NS
1. OC12CCN1NS2; reaction energy +108 ± 2 kJ/mol
2. N=S.O=C1CCN1; reaction energy +63 ± 9 kJ/mol
3. C=C.O=C=NNS; reaction energy +110 ± 2 kJ/mol  (retro-[2+2] cycloaddition)
4. N=NCCC(=O)S; reaction energy -30 ± 2 kJ/mol
5. C=C=O.C=NNS; reaction energy +129 ± 2 kJ/mol  (retro-[2+2] cycloaddition)
6. O=C=CCNNS; reaction energy +74 ± 2 kJ/mol